Loss of hydrogen fluoride, calculated barrier and reaction energy (gas phase, electronic energies; products apart; closed-shell steps only; ±0.6 kcal/mol)

barrier, reaction energy in kcal/mol
C=CSC(C)(F)C#CC → C=CSC(=C)C#CC.F: 52.9, 11.2
C=C[C@H]1N[C@@H]1F → C=CC1C=N1.F: 59.4, 20.4
CC(=O)O[C@H]1N[C@@H]1F → CC(=O)OC1C=N1.F: 60.7, 18.6
FC1CNC=C1C=S → F.S=CC1=CCN=C1: 60.7, 9.6
CO[C@H]1N[C@H]1F → COC1C=N1.F: 61.0, 17.5
C=CC(C)=C=C=N[C@H]1N[C@@H]1F → C=CC(C)=C=C=NC1C=N1.F: 62.5, 21.0
CCC(F)C(C)(C)Br → C/C=C/C(C)(C)Br.F: 63.0, 13.9
O=[N+]([O-])[C@H]1N[C@@H]1F → F.O=[N+]([O-])C1C=N1: 64.1, 20.1
C[C@H]1N[C@@H]1CF → C=C1NC1C.F: 74.6, 20.8
COC[C@H]1N[C@@H]1CF → C=C1NC1COC.F: 76.3, 21.8
NC1CC1(F)F → F.NC1C=C1F: 81.6, 41.4
CN(C)[C@H]1N[C@H]1C(F)(F)F → CN(C)C1NC1=C(F)F.F: 87.0, 41.8